Dissociation, calculated reaction energy (gas phase, no zero-point energy; products in contact; ±0.03 eV)

reaction energy in eV
- C/C(N)=C(/O)C(Br)CCC#N → CC(=[NH2+])/C(O)=C/CCC#N.[Br-]: 0.00
- C=C(C)C(Cl)(N=N)NC → C=C(C)/C(N=N)=[NH+]/C.[Cl-]: +0.30
- CN(C)N(C)C(C)(N)Cl → CC(=[NH2+])N(C)N(C)C.[Cl-]: -0.02
- NC(N)NC=S → N=C[S-].NC=[NH2+]: +0.80